Substituent effects on [R]COC(=O)OC with hydrazine (addition), calculated (gas phase, electronic energies; relative to separate molecules; closed-shell steps only; lowest routes found; from a machine-learned potential, ±0.7 kcal/mol)

R = ethynyl: C#CCOC(=O)OC.NN → C#CCOC(O)(NN)OC

barrier, kcal/mol
COC(=O)OC.NN → COC(O)(NN)OC: 39.4
COC(=O)OCS(C)=O.NN → COC(O)(NN)OCS(C)=O: 39.7
COC(=O)OCSC.NN → COC(O)(NN)OCSC: 39.7
C#CCOC(=O)OC.NN → C#CCOC(O)(NN)OC: 40.7
CCOC(=O)OC.NN → CCOC(O)(NN)OC: 41.1
COC(=O)OCc1ccc(Cl)cc1.NN → COC(O)(NN)OCc1ccc(Cl)cc1: 41.5
COC(=O)OCC(F)F.NN → COC(O)(NN)OCC(F)F: 41.9
COC(=O)OCCN.NN → COC(O)(NN)OCCN: 41.9
COC(=O)OCC=O.NN → COC(O)(NN)OCC=O: 42.8
COC(=O)OCC(C)(C)C.NN → COC(O)(NN)OCC(C)(C)C: 43.6